Computed activation energies (gas phase, electronic energies; relative to separate molecules; closed-shell steps only; from a machine-learned potential)

# C=C1CP1C.CC1C(=O)N1C
* C[C@H]1N(C)[C@]1(O)CC1=CP1C, barrier 1.64 ± 0.03 eV  (addition)

# CC(F)N(C)CCO
* C=CF.CNCCO, barrier 3.06 ± 0.02 eV
* C=CO.CNC(C)F, barrier 3.45 ± 0.03 eV
* C=O.CC(F)N(C)C, barrier 4.02 ± 0.03 eV  (loss of formaldehyde)
* CN1CCCC1F.O, barrier 4.40 ± 0.02 eV  (loss of water)

# CC(N)(N)C#CCCF
* C#CCCF.CC(=N)N, barrier 2.30 ± 0.03 eV
* CC(N)=C=C(N)CCF, barrier 2.47 ± 0.03 eV  ([1,3] shift of a group)
* CC(=N)C#CCCF.N, barrier 2.50 ± 0.03 eV  (loss of ammonia)
* C=CC#CC(C)(N)N.F, barrier 2.70 ± 0.03 eV  (loss of hydrogen fluoride)
* C=C(N)C#CCCF.N, barrier 3.13 ± 0.03 eV  (loss of ammonia)
* CC1(N)N/C1=C/CCF, barrier 3.89 ± 0.03 eV

# N[C@H]1N(N)SN(S)[C@@]1(N)Br
* NC1C(=[NH2+])N(S)SN1N.[Br-], barrier 0.36 ± 0.03 eV  (dissociation)
* N=C(Br)C(N)N(N)SNS, barrier 2.53 ± 0.03 eV

# C=CP/C(Br)=C/C(C)(C)F
* CC(C)(F)/C=C(\Br)P1CC1, barrier 2.23 ± 0.09 eV
* Br.C=CP=C=CC(C)(C)F, barrier 2.25 ± 0.03 eV  (loss of hydrogen bromide)
* C/C=P/C(Br)=C/C(C)(C)F, barrier 2.48 ± 0.03 eV  ([1,3] hydrogen shift)
* C=C/P=C(\Br)C=C(C)C.F, barrier 2.88 ± 0.03 eV  (loss of hydrogen fluoride)
* CC(C)(F)C#CBr.CC=P, barrier 2.92 ± 0.03 eV

# F/N=C1\CONSC1F
* C=C(NF)C(F)SN=O, barrier 2.04 ± 0.03 eV
* F/C=C(\CON=S)NF, barrier 2.13 ± 0.03 eV
* F/C=C(/CON=S)NF, barrier 2.19 ± 0.03 eV
* F.N#CC=O.N=[S+][CH-]F, barrier 2.66 ± 0.03 eV

# N#CC1(OC#CCl)CN1
* N#CC1=NC1.O=C=CCl, barrier 1.22 ± 0.03 eV
* O=C=C(Cl)N=C=C1CN1, barrier 1.54 ± 0.03 eV  ([3,3] sigmatropic shift)
* N#CC(=N)CC(Cl)=C=O, barrier 1.98 ± 0.03 eV
* C=C(C#N)NC(Cl)=C=O, barrier 2.19 ± 0.03 eV
* C/N=C(/C#N)OC#CCl, barrier 2.76 ± 0.03 eV

# C=C(CN=S)C(C)=O
* C/C([O-])=C1\CN=[S+]C1, barrier 1.13 ± 0.09 eV  (ring closure (ring of 5))
* C=C=C(C)OSN=C, barrier 2.09 ± 0.09 eV  ([3,3] sigmatropic shift)
* C=C(/C=N/S)C(C)=O, barrier 2.17 ± 0.09 eV  ([1,3] hydrogen shift)
* C=C1C=NSOC1C, barrier 2.85 ± 0.09 eV